Calculated reactions, lowest barriers found (electronic energies, gas phase; reactants and products apart; from a machine-learned potential)

**CN1C[B-](Br)(C#[O+])P1**
- CN1CC(=O)B(Br)P1: barrier 24 ± 1 kcal/mol, ΔE = +1 ± 1 kcal/mol

---

**COCc1cc(CC#N)[nH]n1**
- COCc1cc(CC#N)n[nH]1: barrier 53 ± 1 kcal/mol, ΔE = -2 ± 1 kcal/mol
- COCC1=CC(CC#N)N=N1: barrier 56 ± 1 kcal/mol, ΔE = +27 ± 1 kcal/mol
- C=C1C=C(CC#N)NN1.C=O: barrier 69 ± 1 kcal/mol, ΔE = +40 ± 1 kcal/mol
- COCC1=NN2C(=N)CC2=C1: barrier 78 ± 1 kcal/mol, ΔE = +33 ± 1 kcal/mol
- COCc1cc(C2C=N2)[nH]n1: barrier 80 ± 2 kcal/mol, ΔE = +41 ± 1 kcal/mol
- C=C(CC#N)NN=C=COC: barrier 139 ± 1 kcal/mol, ΔE = +60 ± 1 kcal/mol

---

**NOC(P)Br**
- NOC=[PH2]Br: barrier 37 ± 1 kcal/mol, ΔE = +22 ± 1 kcal/mol
- Br.NOC=P: barrier 38 ± 1 kcal/mol, ΔE = +18 ± 1 kcal/mol
- NP.O=CBr: barrier 51 ± 1 kcal/mol, ΔE = -35 ± 1 kcal/mol
- NO.P=CBr: barrier 59 ± 1 kcal/mol, ΔE = +19 ± 1 kcal/mol

---

**C=COCBr.O=C=CP1OS1**
- CC(OC#CP1OS1)OCBr: barrier 37 ± 1 kcal/mol, ΔE = +10 ± 1 kcal/mol
- C=COP1SOC(=O)C1CBr: barrier 79 ± 1 kcal/mol, ΔE = -55 ± 1 kcal/mol

---

**NC1CSC=NS1**
- SCC1NC=NS1: barrier 45 ± 1 kcal/mol, ΔE = -1 ± 1 kcal/mol
- N=CCS/C=N\S: barrier 50 ± 1 kcal/mol, ΔE = +22 ± 1 kcal/mol
- N=CCSCN=S: barrier 55 ± 1 kcal/mol, ΔE = +39 ± 2 kcal/mol
- [NH2+]=CCS/N=C\[S-]: barrier 55 ± 2 kcal/mol, ΔE = +27 ± 1 kcal/mol
- NC1C[S+]1/N=C\[S-]: barrier 59 ± 1 kcal/mol, ΔE = +30 ± 1 kcal/mol
- C1S[C@H]2NS[C@@H]1N2: barrier 61 ± 1 kcal/mol, ΔE = +4 ± 1 kcal/mol
- [C-]#[N+]SC(N)CS: barrier 63 ± 1 kcal/mol, ΔE = +29 ± 1 kcal/mol
- C1N=S2NC2CS1: barrier 66 ± 2 kcal/mol, ΔE = +47 ± 1 kcal/mol

---

**C=C(N)N(S)SC**
- C/C(N)=N\S.C=S: barrier 36 ± 1 kcal/mol, ΔE = +3 ± 1 kcal/mol
- CSN1SC1(C)N: barrier 38 ± 1 kcal/mol, ΔE = -1 ± 1 kcal/mol
- C=C(N)N([S-])[SH+]C: barrier 43 ± 1 kcal/mol, ΔE = +37 ± 1 kcal/mol
- CSN(S)C(C)=N: barrier 57 ± 1 kcal/mol, ΔE = -10 ± 1 kcal/mol
- CC/C(N)=[N+](\[S-])S: barrier 59 ± 1 kcal/mol, ΔE = -6 ± 1 kcal/mol

---

**O=CC1([SiH3])NO1**
- O=CC(=O)N[SiH3]: barrier 37 ± 2 kcal/mol, ΔE = -86 ± 1 kcal/mol
- [SiH3]O/C=C1\NO1: barrier 40 ± 1 kcal/mol, ΔE = -2 ± 1 kcal/mol
- O=C/C([SiH3])=[NH+]\[O-]: barrier 43 ± 2 kcal/mol, ΔE = -16 ± 1 kcal/mol

---

**NC1NSSCN1C=O**
- N=CNSSC/N=C/O: barrier 28 ± 1 kcal/mol, ΔE = +12 ± 1 kcal/mol
- N=CNSSCNC=O: barrier 32 ± 1 kcal/mol, ΔE = -1 ± 1 kcal/mol
- C=[N+]1[C@@H](N)NSS[C@H]1[O-]: barrier 56 ± 2 kcal/mol, ΔE = +47 ± 1 kcal/mol
- N.O=CN1C=NSSC1: barrier 56 ± 1 kcal/mol, ΔE = +9 ± 1 kcal/mol
- N=CN(C=O)CSSN: barrier 59 ± 1 kcal/mol, ΔE = +1 ± 1 kcal/mol
- NC(N=S)N(C=O)CS: barrier 62 ± 1 kcal/mol, ΔE = +39 ± 2 kcal/mol